Calculated reactions (gas phase, no zero-point energy; relative to separate molecules; products apart, ions in contact; closed-shell steps only; from a machine-learned potential)

reactant: O=C1C(F)(Cl)[NH:1]1.OCSC=[NH:2]
product: OCSC=[NH2+:2].[O-]C1=[N:1]C1(F)Cl
bonds: broken N1–H3; formed H3–N2
barrier: -13 ± 3 kJ/mol
reaction energy: -27 ± 3 kJ/mol

* * *

reactant: C[C:3]1=C(Br)[PH:4]C1.FC(F)N=[C:2]=[CH2:1]
product: C[C:3]1([CH2:1]/[CH:2]=N/C(F)F)C[P:4]=C1Br
bonds: broken P4–H5; formed C1–C3, C2–H5
barrier: 110 ± 4 kJ/mol
reaction energy: -151 ± 4 kJ/mol

reactant: C[C:3]1=C(Br)[PH:4]C1.FC(F)N=[C:2]=[CH2:1]
product: C[C:3]1(/[C:2](=N\C(F)F)[CH3:1])C[P:4]=C1Br
bonds: broken P4–H5; formed C1–H5, C2–C3
barrier: 128 ± 4 kJ/mol
reaction energy: -135 ± 4 kJ/mol

reactant: CC1=C(Br)P[CH2:4]1.FC(F)[N:3]=[C:2]=[CH2:1]
product: CC1=C(Br)P[C@@H:4]1[C@H:2]1[CH2:1][N:3]1C(F)F
bonds: broken C4–H5; formed C1–N3, C2–C4, C2–H5
barrier: 264 ± 4 kJ/mol
reaction energy: -84 ± 4 kJ/mol

* * *

reactant: C/C(C(OOF)=[O:1])=C1/[CH2:2][O:3]1
product: CC1=C(OOF)[O:1][CH2:2]C1=[O:3]
bonds: broken C2–O3; formed O1–C2
barrier: 77 ± 3 kJ/mol
reaction energy: -95 ± 3 kJ/mol

* * *

reactant: CO[C:1]1=C=NC=C(O)[CH2:2]1
product: CO[C:1]#C/N=C\C(O)=[CH2:2]
bonds: broken C1–C2
barrier: 151 ± 3 kJ/mol
reaction energy: 5 ± 3 kJ/mol

reactant: COC1=C=NC=[C:1](O)[CH2:2]1
product: COC1=[CH:2][CH:1](O)C=N[C]1
bonds: broken C2–H3; formed C1–H3
barrier: 227 ± 3 kJ/mol
reaction energy: 44 ± 3 kJ/mol

reactant: C[O:1][C:2]1=C=NC=[C:3](O)C1
product: C[O:1][C:3]1(O)C=NC#[C:2]C1
bonds: broken O1–C2; formed O1–C3
barrier: 321 ± 3 kJ/mol
reaction energy: 94 ± 3 kJ/mol

reactant: CO[C:1]1=[C:2]=N[CH:3]=C([OH:4])C1
product: CO[C@@H:1]1CC(=[O:4])[C@@H:3]2N=[C:2]12
bonds: broken O4–H5; formed C1–H5, C2–C3
barrier: 328 ± 3 kJ/mol
reaction energy: -37 ± 3 kJ/mol

* * *

reactant: C[N:1](C)[CH:2](N)[NH2:3]
product: C[NH:1]C.N[CH:2]=[NH:3]
bonds: broken N1–C2, N3–H4; formed N1–H4
barrier: 211 ± 2 kJ/mol
reaction energy: 43 ± 2 kJ/mol

reactant: CN(C)[CH:1]([NH2:2])[NH2:3]
product: CN(C)[CH:1]=[NH:3].[NH3:2]
bonds: broken C1–N2, N3–H4; formed N2–H4
barrier: 217 ± 2 kJ/mol
reaction energy: 17 ± 2 kJ/mol

* * *

reactant: CC=C=C(C)[C:1]1(CC)[CH2:2][NH:3][O:4]1
product: CC=C=C(C)[C:1](CC)=[O:4].[CH2:2]=[NH:3]
bonds: broken C1–C2, N3–O4
barrier: 174 ± 9 kJ/mol
reaction energy: -145 ± 3 kJ/mol

reactant: CC=[C:1]=[C:2](C)C1(CC)C[NH:3]O1
product: C/C=[CH:1]/[C@@:2]1(C)[C@]2(CC)C[N:3]1O2
bonds: broken N3–H4; formed C1–H4, C2–N3
barrier: 404 ± 5 kJ/mol
reaction energy: 63 ± 3 kJ/mol

* * *

reactant: C/[CH:2]=C1\CC1=[CH2:1].CO[C:3]1=[C:4](O)C1
product: CO[C@@:3]12C[C@:4]1(O)[CH2:1]C1=C(C1)[C@@H:2]2C
bonds: formed C1–C4, C2–C3
barrier: 89 ± 2 kJ/mol
reaction energy: -248 ± 2 kJ/mol

* * *

reactant: N[CH:1](Cl)CF.O=C(Cl)C1=[N:2][S:3]1
product: N[C:1](Cl)(CF)[NH:2]C(C(=O)Cl)=[S:3]
bonds: broken C1–H4, N2–S3; formed C1–N2, H4–N2
barrier: 102 ± 3 kJ/mol
reaction energy: -238 ± 3 kJ/mol

reactant: Cl[C:3](C1=NS1)=[O:2].FCC(Cl)[NH2:1]
product: FC[C@H](Cl)[NH:1][C@:3](Cl)(C1=NS1)[OH:2]
bonds: broken N1–H4; formed N1–C3, H4–O2
barrier: 132 ± 3 kJ/mol
reaction energy: -31 ± 3 kJ/mol

* * *

reactant: C[C@H]1CCN[C@:1]2(C)[PH:2][O:3][N:4]12
product: CC1CCN[C:1](C)=[N+:4]1[PH:2][O-:3]
bonds: broken C1–P2, O3–N4; formed P2–N4
barrier: 121 ± 9 kJ/mol
reaction energy: -247 ± 3 kJ/mol

* * *

reactant: C/C=C/CC(=[O:1])[SH:2]
product: C/C=C/CC([OH:1])=[S:2]
bonds: broken S2–H3; formed O1–H3
barrier: 131 ± 2 kJ/mol
reaction energy: 8 ± 2 kJ/mol

reactant: C/[CH:1]=C/[CH2:2][C:3](=O)[SH:4]
product: C[CH2:1]C=[CH2:2].O=[C:3]=[S:4]
bonds: broken C2–C3, S4–H5; formed C1–H5
barrier: 158 ± 2 kJ/mol
reaction energy: -21 ± 2 kJ/mol

reactant: C/[CH:1]=[CH:2]/CC(=O)[SH:3]
product: C[CH:1]1[CH2:2]CC(=O)[S:3]1
bonds: broken S3–H4; formed C1–S3, C2–H4
barrier: 232 ± 9 kJ/mol
reaction energy: -90 ± 2 kJ/mol

reactant: C/C=C/[CH2:1]C(S)=[O:2]
product: C/C=C/[CH:1]=C(\S)[OH:2]
bonds: broken C1–H3; formed O2–H3
barrier: 277 ± 2 kJ/mol
reaction energy: 53 ± 2 kJ/mol

reactant: C/[CH:1]=[CH:2]/C[C:3](S)=[O:4]
product: C[C@@H:1]1[C@H:2]2C[C@@:3]2(S)[O:4]1
bonds: formed C1–O4, C2–C3
barrier: 282 ± 2 kJ/mol
reaction energy: 156 ± 2 kJ/mol

reactant: C/C=C/[CH2:1][C:2](=O)[SH:3]
product: C/C=C/[CH3:1].O=[C:2]=[S:3]
bonds: broken C1–C2, S3–H4; formed C1–H4
barrier: 295 ± 2 kJ/mol
reaction energy: -31 ± 2 kJ/mol

* * *

reactant: C1CC1S[CH:3]=[NH:2].OC(F)CC[OH:1]
product: O[C@@H](F)CC[O:1][C@H:3](SC1CC1)[NH2:2]
bonds: broken O1–H4; formed O1–C3, H4–N2
barrier: 167 ± 4 kJ/mol
reaction energy: -49 ± 4 kJ/mol

reactant: C1CC1S[CH:3]=[NH:2].OCCC(F)[OH:1]
product: OCCC(F)[O:1][NH:2][CH2:3]SC1CC1
bonds: broken O1–H4; formed O1–N2, H4–C3
barrier: 361 ± 4 kJ/mol
reaction energy: 115 ± 4 kJ/mol

* * *

reactant: CNSC(F)[NH2:3].CPC#C[N:2]=[CH2:1]
product: CNSC(F)[NH:3][CH2:1][NH:2]C#CPC
bonds: broken N3–H4; formed C1–N3, N2–H4
barrier: 153 ± 4 kJ/mol
reaction energy: -65 ± 4 kJ/mol

reactant: C=NC#[C:1]PC.CNSC(F)[NH2:2]
product: C=N[C][C@H:1](PC)[NH:2][C@H](F)SNC
bonds: broken N2–H3; formed C1–N2, C1–H3
barrier: 238 ± 4 kJ/mol
reaction energy: 7 ± 4 kJ/mol